Lowest calculated barriers found (electronic energies, gas phase; products apart; closed-shell steps only; machine-learned potential)

Reactions of CC(C)N(C)N
* C=NC(C)C.N, Ea = 72.1 ± 0.4 kcal/mol, ΔE = -10.8 ± 0.4 kcal/mol
* C=CC.CNN, Ea = 72.8 ± 0.4 kcal/mol, ΔE = +22.1 ± 0.4 kcal/mol
* CN=C(C)C.N, Ea = 78.5 ± 0.4 kcal/mol, ΔE = -13.9 ± 0.4 kcal/mol

Reactions of CC=C=C(/C=N/SC)OC
* C/C=C1/C(OC)=CN1SC, Ea = 32.2 ± 0.7 kcal/mol, ΔE = +8.7 ± 0.7 kcal/mol
* C=O.CCC#C/C=N/SC, Ea = 53.0 ± 0.7 kcal/mol, ΔE = +11.8 ± 0.7 kcal/mol
* C=CC1=C(OC)C1NSC, Ea = 55.7 ± 0.7 kcal/mol, ΔE = +23.0 ± 0.7 kcal/mol
* C=S.CC=C=C(C=N)OC, Ea = 55.8 ± 0.8 kcal/mol, ΔE = +20.4 ± 0.7 kcal/mol
* CC=C=C([O-])/C=[N+](\C)SC, Ea = 64.5 ± 0.7 kcal/mol, ΔE = +18.8 ± 0.7 kcal/mol
* C=CC#C/C=N/SC.CO, Ea = 67.4 ± 0.7 kcal/mol, ΔE = +18.0 ± 0.7 kcal/mol
* C=O.CC=C=C=CNSC, Ea = 67.6 ± 0.7 kcal/mol, ΔE = +25.0 ± 0.7 kcal/mol
* C/C=C(/C)C(=O)/C=N/SC, Ea = 70.5 ± 2.1 kcal/mol, ΔE = -32.6 ± 0.7 kcal/mol

Reactions of C=C(F)N(NC)C(C)F
* C/C(F)=N\C(C)F.C=N, Ea = 46.6 ± 0.7 kcal/mol, ΔE = -10.7 ± 0.6 kcal/mol
* C[N-]/[N+](=C(\C)F)C(C)F, Ea = 49.4 ± 0.6 kcal/mol, ΔE = +28.0 ± 0.6 kcal/mol
* C=CN(NC)C(=C)F.F, Ea = 51.4 ± 0.6 kcal/mol, ΔE = +18.3 ± 0.6 kcal/mol
* C=CF.CN/N=C(\C)F, Ea = 61.1 ± 0.7 kcal/mol, ΔE = +17.9 ± 0.6 kcal/mol
* C#CN(NC)C(C)F.F, Ea = 68.0 ± 0.6 kcal/mol, ΔE = +33.6 ± 0.6 kcal/mol

Reactions of C=C(F)C(=O)OP(C)NN
* C=C(F)C1(O)NNP(C)O1, Ea = 51.9 ± 0.7 kcal/mol, ΔE = +6.3 ± 0.7 kcal/mol
* CP1NNCC(F)C(=O)O1, Ea = 62.6 ± 0.7 kcal/mol, ΔE = -5.6 ± 0.7 kcal/mol
* C=P(=[NH+]N)O/C([O-])=C(\C)F, Ea = 72.3 ± 2.1 kcal/mol, ΔE = +58.6 ± 2.1 kcal/mol
* C/P=N/N.CC1(F)OC1=O, Ea = 73.5 ± 0.7 kcal/mol, ΔE = +68.4 ± 0.7 kcal/mol
* CP1NNCC(F)=C(O)O1, Ea = 80.5 ± 0.8 kcal/mol, ΔE = +15.1 ± 0.7 kcal/mol
* C.C=C(F)C(=O)O/P=N/N, Ea = 91.8 ± 0.7 kcal/mol, ΔE = +26.6 ± 0.7 kcal/mol

Reactions of O=C1C=CC=CC1CCO
* O[C@]12C=CC=C[C@H]1CCO2, Ea = 39.7 ± 0.4 kcal/mol, ΔE = +1.8 ± 0.4 kcal/mol
* O=C=C/C=C\C=C\CCO, Ea = 41.5 ± 0.4 kcal/mol, ΔE = +27.4 ± 0.4 kcal/mol
* O=C1CC=CC=C1CCO, Ea = 43.7 ± 0.5 kcal/mol, ΔE = -0.9 ± 0.4 kcal/mol
* O=C1C[C@H]2C=C[C@@H]1CCO2, Ea = 59.7 ± 0.4 kcal/mol, ΔE = +3.2 ± 0.4 kcal/mol
* OCCc1ccccc1O, Ea = 61.0 ± 0.4 kcal/mol, ΔE = -18.0 ± 0.4 kcal/mol
* O=C1CC=C[C@H]2[C@@H](CO)[C@@H]12, Ea = 70.7 ± 2.0 kcal/mol, ΔE = +13.7 ± 0.4 kcal/mol
* C=O.CC1C=CC=CC1=O, Ea = 96.5 ± 0.4 kcal/mol, ΔE = +20.9 ± 0.4 kcal/mol

Reactions of CC(C)CN=C=[NH+][B-](F)(F)F
* C=CC.C=N/C=[NH+]\[B-](F)(F)F, Ea = 57.1 ± 0.8 kcal/mol, ΔE = +31.9 ± 0.8 kcal/mol
* CC1(C)CN=C1[NH2+][B-](F)(F)F, Ea = 83.8 ± 0.8 kcal/mol, ΔE = +1.8 ± 0.8 kcal/mol
* C=N/C(=[NH+]/[B-](F)(F)F)C(C)C, Ea = 87.7 ± 0.8 kcal/mol, ΔE = -6.4 ± 0.8 kcal/mol

Reactions of F/C=C1\OCN=C(Br)O1
* C=NC(=O)Br.O=C=CF, Ea = 34.8 ± 0.7 kcal/mol, ΔE = +20.4 ± 0.7 kcal/mol
* O=C1OCN=C(Br)C1F, Ea = 59.6 ± 0.6 kcal/mol, ΔE = -26.5 ± 0.6 kcal/mol
* FC[C@]12OC=N[C@@]1(Br)O2, Ea = 79.4 ± 2.1 kcal/mol, ΔE = -2.5 ± 0.6 kcal/mol

Reactions of CC(=O)C#CN(O)C1=CC1
* CC(=O)C#CN=C1C=C1.O, Ea = 39.9 ± 2.1 kcal/mol, ΔE = -33.6 ± 0.7 kcal/mol
* C=C1C=C(C(C)=O)[C]N1O, Ea = 41.9 ± 0.8 kcal/mol, ΔE = -54.3 ± 0.7 kcal/mol
* CC(=O)/C=[C-]/[N+](O)=C1C=C1, Ea = 47.5 ± 0.7 kcal/mol, ΔE = +17.0 ± 0.7 kcal/mol
* O=C1C/C1=C/N(O)C1=CC1, Ea = 77.7 ± 2.1 kcal/mol, ΔE = +7.8 ± 0.7 kcal/mol
* C#CC(C)=O.O=NC1=CC1, Ea = 91.7 ± 2.1 kcal/mol, ΔE = +26.3 ± 0.7 kcal/mol

Reactions of CON1CCC1(O)C(S)=C=O
* CON1CC[C@]1(O)[C@H]1SC1=O, Ea = 44.6 ± 0.8 kcal/mol, ΔE = -1.7 ± 0.8 kcal/mol
* CON1CCC1=O.O=C=CS, Ea = 54.5 ± 0.8 kcal/mol, ΔE = +6.3 ± 0.8 kcal/mol
* C=NOC.O=C1CC(O)=C1S, Ea = 70.4 ± 0.8 kcal/mol, ΔE = +6.8 ± 0.8 kcal/mol

Reactions of CNOC(N)=C=CC(C)=N
* C=N.CC(=N)/C=C\C(N)=O, Ea = 22.9 ± 0.7 kcal/mol, ΔE = -56.8 ± 0.7 kcal/mol
* C=N.CC(=N)/C=C/C(N)=O, Ea = 23.0 ± 0.7 kcal/mol, ΔE = -58.4 ± 0.7 kcal/mol

Reactions of C[C@H]1CNC(=O)C2=N[C@H]21
* C[C@H]1C=[NH+]C([O-])=C2N[C@H]21, Ea = 47.1 ± 0.7 kcal/mol, ΔE = +44.5 ± 2.1 kcal/mol
* C[C@H]1CN=C(O)C2=N[C@H]21, Ea = 49.5 ± 0.6 kcal/mol, ΔE = +12.2 ± 0.6 kcal/mol
* C[C@@H](CN=C=O)[C@H]1[C]N1, Ea = 77.4 ± 0.7 kcal/mol, ΔE = +30.3 ± 0.6 kcal/mol
* CC1=CN=C=C(O)NC1, Ea = 85.8 ± 0.7 kcal/mol, ΔE = +21.7 ± 0.6 kcal/mol

Reactions of CCSC(C)(N)CCO
* CC(=N)CCO.CCS, Ea = 46.1 ± 0.6 kcal/mol, ΔE = +11.7 ± 0.6 kcal/mol
* CCS/C(C)=C/CO.N, Ea = 71.4 ± 0.6 kcal/mol, ΔE = +17.6 ± 0.6 kcal/mol
* C=C.CC(N)(S)CCO, Ea = 76.2 ± 2.1 kcal/mol, ΔE = +23.4 ± 0.6 kcal/mol
* C=O.CCSC(C)(C)N, Ea = 92.5 ± 2.1 kcal/mol, ΔE = +17.3 ± 0.6 kcal/mol
* CCO.CCSC(C)=N, Ea = 101.4 ± 0.6 kcal/mol, ΔE = +11.4 ± 0.6 kcal/mol
* C.CCSC(=N)CCO, Ea = 101.8 ± 0.6 kcal/mol, ΔE = +8.8 ± 0.6 kcal/mol